Computed reactions, easiest found (electronic energies, gas phase; relative to separate molecules)

reaction, barrier, reaction energy (kcal/mol)
C=C1CN=C1P.CC1=CC(=O)S1>>C=C1C=N[C@]1(P)[C@H]1C(=O)S[C@@H]1C,31.2 ± 0.9,-31.8 ± 0.8
C=C1CN=C1P.CC1=CC(=O)S1>>C[C@]12SC(=O)[C@H]1CC1=C(P)N2C1,36.2 ± 0.8,13.1 ± 0.8
C/C=C\N=O>>C=C/C=N\O,25.3 ± 0.3,-13.6 ± 0.3